Computed barriers for different R in [R]C(C)=N with hydrogen cyanide (addition) (gas phase, electronic energies; relative to separate molecules; lowest routes found; ±2 kJ/mol)

R = 4-cyanophenyl: C#N.CC(=N)c1ccc(C#N)cc1 → C=C(NC=N)c1ccc(C#N)cc1

| R | barrier relative to R = H (kJ/mol) | reaction energy (kJ/mol) |
|---|---|---|
| H | 0 | -51 |
| cyanomethyl | 10 | -39 |
| difluoromethyl | 8 | -45 |
| cyano | 0 | -47 |
| 4-cyanophenyl | 22 | -37 |
| ethynyl | -3 | -42 |
| methylthio | 4 | -17 |
| chloro | 42 | -15 |
| fluoro | 17 | -4 |
(R = H: 147 kJ/mol)